Partners for SCBr: lowest calculated barriers found (gas phase, no zero-point energy; relative to separate molecules; products apart, ions in contact)

| partner | products | barrier (eV) | reaction energy (eV) |
|---|---|---|---|
| N,N-dimethylvinylamine | CC(SCBr)N(C)C | 0.68 ± 0.03 | -0.94 ± 0.02 |
| ozone | O=[S+]CBr.[O-]O | 0.47 ± 0.02 | -2.01 ± 0.09 |
| dimethylborane | CB(C)Br.CS | 1.61 ± 0.02 | -1.61 ± 0.02 |
| 1,3-butadiene | C/C=C\CSCBr | 1.33 ± 0.02 | -1.06 ± 0.02 |
| vinyl alcohol | Br.C=S.CC=O | 1.16 ± 0.02 | 0.51 ± 0.02 |
| boron trifluoride | F.FB(F)SCBr | 1.42 ± 0.02 | 0.83 ± 0.02 |
| hydrogen bromide | BrCBr.S | 2.31 ± 0.01 | 0.13 ± 0.01 |
| pyrrole | C1=CC[NH+]=C1.C=S.[Br-] | 1.13 ± 0.03 | 0.79 ± 0.03 |